Easiest reactions found, calculated (electronic energies, gas phase; products apart)

From CB/N=C(/F)Cl
* CBCl.N#CF, activation energy 1.49 ± 0.02 eV, reaction energy 1.09 ± 0.02 eV
* CB=NC(F)Cl, activation energy 1.96 ± 0.02 eV, reaction energy -0.21 ± 0.02 eV

From CN1CP(C)C1C(=O)Cl
* CN1CP(C)C1=C=O.Cl, activation energy 1.97 ± 0.03 eV, reaction energy 1.45 ± 0.03 eV
* C/P=C/C(=O)Cl.C=NC, activation energy 2.29 ± 0.09 eV, reaction energy 0.98 ± 0.03 eV
* CN1CP(C)C(Cl)C1=O, activation energy 2.42 ± 0.03 eV, reaction energy -1.18 ± 0.03 eV
* C=NCP(C)/C=C(\O)Cl, activation energy 2.50 ± 0.03 eV, reaction energy 0.38 ± 0.03 eV
* C=NCP(C)/C=C(/O)Cl, activation energy 2.55 ± 0.03 eV, reaction energy 0.55 ± 0.03 eV
* CN(C=C=O)CP(C)Cl, activation energy 2.56 ± 0.03 eV, reaction energy 0.19 ± 0.03 eV
* C=PCN(C)/C=C(/O)Cl, activation energy 2.60 ± 0.03 eV, reaction energy 1.43 ± 0.03 eV
* C/N=C/C(=O)Cl.C=PC, activation energy 2.85 ± 0.09 eV, reaction energy 1.06 ± 0.03 eV
* C/P=C\N(C)/C=C(\O)Cl, activation energy 2.89 ± 0.03 eV, reaction energy 0.81 ± 0.03 eV
* CN1CP(C)/C1=C(\O)Cl, activation energy 3.16 ± 0.03 eV, reaction energy 0.80 ± 0.03 eV